Calculated reaction energies (gas phase, electronic energies; reactants and products apart; closed-shell steps only; ±0.03 eV)

C=C=N[C@@](C)(C(=O)O)[C@H](O)F

| product | reaction energy (eV) | kind |
|---|---|---|
| C=C(C(=O)O)C(O)F.CC#N | -0.38 |  |
| C/C(=C(\O)OCC#N)C(O)F | +0.53 | [3,3] sigmatropic shift |
| C/C(C(=O)O)=C(/O)F.CC#N | -0.85 |  |
| C=C/N=C(/C)C(=O)O.O=CF | +0.17 |  |

FCC1(Br)CO1

| product | reaction energy (eV) | kind |
|---|---|---|
| O=C(CF)CBr | -1.04 |  |
| O=CC(Br)CF | -0.92 |  |
| Br.F/C=C1\CO1 | +1.41 | loss of hydrogen bromide |
| OC/C(Br)=C/F | -0.44 |  |
| OC/C(Br)=C\F | -0.40 |  |
| FC1(Br)COC1 | -0.07 |  |

CC(O)NN.O=C1SC1Br

| product | reaction energy (eV) | kind |
|---|---|---|
| C[C@@H](O)NNC(=O)[C@H](S)Br | -1.58 |  |

CC[Si@@H](C)[C@@](C)(O)C#N

| product | reaction energy (eV) | kind |
|---|---|---|
| C=C(C#N)[SiH](C)CC.O | +0.31 | loss of water |
| CC/[Si](C)=C(\C)C#N.O | +0.93 | loss of water |
| C/C=[SiH]\C.CC(O)=C=N | +3.41 |  |
| CC[Si@@H](C)[C@@]1(C)OC1=N | +1.08 |  |